Isomers by computed energy, kcal/mol (electronic energies, gas phase; best shapes found)

| isomer | energy |
|---|---|
| C/C=C/C1OCCCS1 | 0 |
| CC/C=C\SCCC=O | 2 ± 1 |
| CC/C=C/SCCC=O | 2 ± 1 |
| C=C/C=C/SCCCO | 11 ± 1 |
| C=CCSC(O)/C=C/C | 13 ± 1 |
| C=CCOC(S)/C=C/C | 22 ± 1 |
| C/C=C/C=[O+]/CCC[S-] | 57 ± 2 |